Easiest reactions found, calculated (gas phase, no zero-point energy; reactants and products apart; closed-shell steps only; machine-learned potential)

From C/C=C1/[SiH2]N[C@@H](C)S[C@@H]1O

| product | barrier (kcal/mol) | reaction energy (kcal/mol) | kind |
|---|---|---|---|
| C/C=C(\C=O)[SiH2]NC(C)S | 49 ± 1 | 6 ± 1 |  |

From NC#COC1CCP1

| product | barrier (kcal/mol) | reaction energy (kcal/mol) | kind |
|---|---|---|---|
| C1=PCC1.NC=C=O | 23 ± 1 | -14 ± 1 |  |
| C1=CPC1.NC=C=O | 30 ± 1 | -12 ± 1 |  |
| C1=PCC1.NC#CO | 51 ± 1 | 14 ± 1 |  |
| C=COC#CN.C=P | 72 ± 2 | 28 ± 1 | retro-[2+2] cycloaddition |
| N=C[C]OC1CCP1 | 75 ± 1 | 17 ± 1 | [1,2] hydrogen shift |

From CO[C@@H]1N[C@@H]1C.NC1=CCN[C]1

| product | barrier (kcal/mol) | reaction energy (kcal/mol) | kind |
|---|---|---|---|
| CO[C@H]1[C@@H](C)N1[C@@H]1NCC=C1N | 21 ± 1 | -45 ± 1 | addition |
| CO[C@@H]1N[C@@]1(C)[C@@H]1NCC=C1N | 60 ± 1 | -47 ± 1 | addition |

From CN[C@@](C)(C#CCl)[C@H](C)O

| product | barrier (kcal/mol) | reaction energy (kcal/mol) | kind |
|---|---|---|---|
| CC=O.CNC(C)=C=CCl | 43 ± 1 | 3 ± 1 | loss of acetaldehyde |
| CC(O)C1(C)[C-]=C(Cl)[NH+]1C | 50 ± 1 | 38 ± 1 | ring closure (ring of 4) |
| C=CO.CNC(C)=C=CCl | 58 ± 1 | 12 ± 1 |  |
| CN[C@@]1(C)/C(=C\Cl)O[C@H]1C | 70 ± 1 | -14 ± 1 |  |
| C=C(C#CCl)C(C)O.CN | 77 ± 1 | 18 ± 1 | loss of methylamine |

From CN(C(=O)O)C(O)NS

| product | barrier (kcal/mol) | reaction energy (kcal/mol) | kind |
|---|---|---|---|
| CN=C(O)O.O=CNS | 36 ± 1 | 23 ± 1 |  |
| CNC(=O)O.O=CNS | 40 ± 1 | 3 ± 1 |  |
| CN(C=O)C(=O)O.NS | 41 ± 1 | 3 ± 1 |  |
| CNC(O)NS.O=C=O | 44 ± 1 | 2 ± 1 | loss of carbon dioxide |
| CNC(=O)O.O/C=N/S | 58 ± 1 | 9 ± 1 |  |

From CC[Si]1(C)CO1.NNC(O)CO

| product | barrier (kcal/mol) | reaction energy (kcal/mol) | kind |
|---|---|---|---|
| CC[Si@@](C)(CO)OC[C@@H](O)NN | 18 ± 1 | -40 ± 1 |  |

From C=C1O[C@@H](C)[C@@H]2O[C@H]12

| product | barrier (kcal/mol) | reaction energy (kcal/mol) | kind |
|---|---|---|---|
| C=C1CC(=O)C(C)O1 | 53 ± 2 | -24 ± 1 |  |
| C=C[C@@H]1O[C@@H]1C(C)=O | 57 ± 1 | 2 ± 1 |  |
| C=C1OC(C)CC1=O | 64 ± 2 | -26 ± 1 |  |
| C=C[C@@H]1O[C@@H]1C(=C)O | 67 ± 1 | 10 ± 1 |  |
| C=C1OC(C)=CC1O | 67 ± 1 | -15 ± 1 |  |
| C[C@@H]1OC2=C[C@H]1OC2 | 79 ± 1 | 65 ± 2 | [1,3] shift of a group |

From C/C(CCN)=C(/O)Cl

| product | barrier (kcal/mol) | reaction energy (kcal/mol) | kind |
|---|---|---|---|
| CC(=C=O)CCN.Cl | 44 ± 1 | 11 ± 1 | loss of hydrogen chloride |
| C=C(C)C(O)Cl.C=N | 55 ± 1 | 22 ± 1 |  |
| CC(CCN)C(=O)Cl | 63 ± 1 | -19 ± 1 | [1,3] hydrogen shift |
| C=C/C(C)=C(\O)Cl.N | 67 ± 1 | 11 ± 1 | loss of ammonia |
| C[C@@H]1CCN[C@@]1(O)Cl | 76 ± 1 | -19 ± 1 |  |

From CC1=C(C)C(=O)C(N)(O)C1

| product | barrier (kcal/mol) | reaction energy (kcal/mol) | kind |
|---|---|---|---|
| CC1=C(C)C(=O)C(=O)C1.N | 44 ± 1 | 16 ± 1 | loss of ammonia |
| CC1=C(C)C(=O)C(=N)C1.O | 59 ± 1 | 18 ± 1 | loss of water |
| CC1=CC([NH3+])(O)C([O-])=C1C | 60 ± 1 | 40 ± 1 | [1,3] hydrogen shift |
| CC(=C=O)C(C)CC(N)=O | 84 ± 1 | 8 ± 1 |  |

From CC(C)[C@@H](Cl)[C@@H](C)OCN

| product | barrier (kcal/mol) | reaction energy (kcal/mol) | kind |
|---|---|---|---|
| C/C(=C\C(C)C)OCN.Cl | 58 ± 1 | 18 ± 1 | loss of hydrogen chloride |
| CC(C)[C@H](C)[C@H](Cl)OCN | 65 ± 1 | -2 ± 1 |  |
| CC(C)C(Cl)CCOCN | 129 ± 2 | 0 ± 1 |  |

From CC(C)(C=N)CCN

| product | barrier (kcal/mol) | reaction energy (kcal/mol) | kind |
|---|---|---|---|
| C=CC(C)(C)C=N.N | 69 ± 1 | 14 ± 1 | loss of ammonia |
| C#N.CC(C)CCN | 101 ± 1 | 10 ± 1 | loss of hydrogen cyanide |
| CC(C)(C=N)CC=N.[H][H] | 106 ± 1 | 29 ± 1 | loss of hydrogen |

From CC1=CCC(=O)S1

| product | barrier (kcal/mol) | reaction energy (kcal/mol) | kind |
|---|---|---|---|
| C=CC(C)=S.[C-]#[O+] | 49 ± 1 | 28 ± 1 | retro-[4+1] cycloaddition |
| CC(=S)CC=C=O | 55 ± 1 | 31 ± 1 |  |
| CC(=S)/C=C\C=O | 56 ± 1 | 31 ± 1 |  |
| C/C(S)=C/C=C=O | 60 ± 1 | 28 ± 1 |  |
| C=C1S[C@@]2(O)C[C@@H]12 | 92 ± 1 | 51 ± 1 |  |
| C=C=CCC(O)=S | 97 ± 1 | 40 ± 1 |  |